Computed activation energies (gas phase, electronic energies; relative to separate molecules; closed-shell steps only; from a machine-learned potential)

{
  "reactant": "C=NCN(C)C.OC(O)C(P)=S",
  "reactions_kj_mol": [
    {
      "product": "CN(C)CNCSC(P)=C(O)O",
      "barrier": 62,
      "error": 4,
      "type": "addition"
    },
    {
      "product": "CN(C)/C=N/CC(P)(S)C(O)O",
      "barrier": 87,
      "error": 4,
      "type": "addition"
    },
    {
      "product": "CN(C)C/N=C\\C(P)(S)C(O)O",
      "barrier": 201,
      "error": 9,
      "type": "addition"
    },
    {
      "product": "CN(C)CN(C)OC(O)C(P)=S",
      "barrier": 326,
      "error": 4,
      "type": "addition"
    }
  ]
}


{
  "reactant": "C=CC(=O)PF.O=C1BNCO1",
  "reactions_kj_mol": [
    {
      "product": "C/C=C(\\OB1NCOC1=O)PF",
      "barrier": 83,
      "error": 4,
      "type": "addition"
    },
    {
      "product": "O=C1OCNB1C/C=C(\\O)PF",
      "barrier": 154,
      "error": 4,
      "type": "addition"
    },
    {
      "product": "C=CC(=O)P(F)OC1BNCO1",
      "barrier": 189,
      "error": 4,
      "type": "addition"
    },
    {
      "product": "C/C=C(/OB1NCOC1=O)PF",
      "barrier": 204,
      "error": 4,
      "type": "addition"
    },
    {
      "product": "C=CC(O)(PF)N1BC(=O)OC1",
      "barrier": 219,
      "error": 4,
      "type": "addition"
    }
  ]
}


{
  "reactant": "C=C(C)C(C)C#CCC",
  "reactions_kj_mol": [
    {
      "product": "C=C(C)C(C)C=C1CC1",
      "barrier": 445,
      "error": 2
    }
  ]
}


{
  "reactant": "COCC(N)(S)C=C=O",
  "reactions_kj_mol": [
    {
      "product": "COCC([NH3+])([S-])C=C=O",
      "barrier": 120,
      "error": 3,
      "type": "[1,3] hydrogen shift"
    },
    {
      "product": "COC/C(N)=C/C(=O)S",
      "barrier": 151,
      "error": 3,
      "type": "[1,3] shift of a group"
    },
    {
      "product": "C=C=O.COCC(N)=S",
      "barrier": 174,
      "error": 3,
      "type": "loss of ketene"
    },
    {
      "product": "COCC(N)([S-])CC#[O+]",
      "barrier": 191,
      "error": 3,
      "type": "[1,3] hydrogen shift"
    },
    {
      "product": "COCC1(S)CC(=O)N1",
      "barrier": 273,
      "error": 3
    },
    {
      "product": "NC1(S)COCC(=O)C1",
      "barrier": 281,
      "error": 3
    },
    {
      "product": "C[C@H]1C(=O)OC[C@]1(N)S",
      "barrier": 287,
      "error": 3
    }
  ]
}


{
  "reactant": "C/C=C1/[C@H]2CCO[C@]1(C)N2",
  "reactions_kj_mol": [
    {
      "product": "C/C=C1\\C(C)=NC1CCO",
      "barrier": 202,
      "error": 3
    },
    {
      "product": "CCC1=C(C)NC1CC=O",
      "barrier": 210,
      "error": 3
    },
    {
      "product": "C=C1NC(CCO)/C1=C/C",
      "barrier": 228,
      "error": 3
    }
  ]
}


{
  "reactant": "CC(N)CC(=O)C=S",
  "reactions_kj_mol": [
    {
      "product": "CC1CC(=O)CSN1",
      "barrier": 179,
      "error": 3
    },
    {
      "product": "C[C@H]1C[C@@](O)(C=S)N1",
      "barrier": 214,
      "error": 2
    },
    {
      "product": "CC1CC(O)=CSN1",
      "barrier": 253,
      "error": 2
    },
    {
      "product": "CC(N)/C=C(\\O)C=S",
      "barrier": 308,
      "error": 2,
      "type": "[1,3] hydrogen shift"
    },
    {
      "product": "C=CCC(=O)C=S.N",
      "barrier": 319,
      "error": 2,
      "type": "loss of ammonia"
    },
    {
      "product": "C=S.CC1CC(=O)N1",
      "barrier": 325,
      "error": 2
    }
  ]
}


{
  "reactant": "C/C(CN1CC1)=N\\N",
  "reactions_kj_mol": [
    {
      "product": "CC/N=C/C(C)=N/N",
      "barrier": 270,
      "error": 9
    }
  ]
}


{
  "reactant": "CSC(Cl)=C=C(Cl)CO",
  "reactions_kj_mol": [
    {
      "product": "CS[C]/C(Cl)=C(/Cl)CO",
      "barrier": 205,
      "error": 3,
      "type": "[1,2] shift of a group"
    },
    {
      "product": "C=S.OCC(Cl)C#CCl",
      "barrier": 210,
      "error": 3
    },
    {
      "product": "CSC(Cl)=C=C=CO.Cl",
      "barrier": 220,
      "error": 3,
      "type": "loss of hydrogen chloride"
    },
    {
      "product": "C=O.CSC(Cl)C#CCl",
      "barrier": 227,
      "error": 3,
      "type": "loss of formaldehyde"
    },
    {
      "product": "CSC(Cl)C1=C(Cl)CO1",
      "barrier": 351,
      "error": 3
    },
    {
      "product": "CSC1=C(Cl)C(Cl)CO1",
      "barrier": 364,
      "error": 3
    },
    {
      "product": "C=O.CSC(Cl)=C=CCl",
      "barrier": 378,
      "error": 3,
      "type": "loss of formaldehyde"
    }
  ]
}